Easiest reactions found, calculated (gas phase, electronic energies; reactants and products apart; closed-shell steps only)

# FCC1=CCN1.NC1CC=NC1

| product | barrier (kJ/mol) | reaction energy (kJ/mol) |
|---|---|---|
| N[C@H]1C=N[C@@H]([C@@]2(CF)CCN2)C1 | 143 ± 4 | -136 ± 4 |
| N[C@H]1CN[C@@H](N2CC=C2CF)C1 | 184 ± 4 | -61 ± 4 |
| FC[C@]1(N[C@@H]2CC=NC2)CCN1 | 202 ± 4 | -108 ± 4 |

* * *

# O[C@H](CF)[C@H]1C=C1P

| product | barrier (kJ/mol) | reaction energy (kJ/mol) |
|---|---|---|
| O=CCF.PC1=CC1 | 189 ± 2 | 87 ± 2 |
| OC(CF)CC=C=P | 269 ± 3 | -93 ± 2 |
| C=C(O)C1C=C1P.F | 286 ± 2 | 31 ± 2 |
| F/C=C/C1C=C1P.O | 313 ± 2 | 57 ± 2 |
| CF.O=CC1C=C1P | 440 ± 2 | 59 ± 2 |

* * *

# C#CC(=O)C(=C)OC1CN1C

| product | barrier (kJ/mol) | reaction energy (kJ/mol) |
|---|---|---|
| C#CC(=O)C(=C)OCCN=C | 255 ± 3 | -55 ± 3 |
| C#CC(=O)C(=C)OC1[CH-][NH+]1C | 270 ± 3 | 196 ± 3 |
| C#CC(=O)C(=C)OC(C)N=C | 282 ± 9 | -78 ± 3 |
| C#COC1CN1C.C=C=C=O | 331 ± 3 | 226 ± 3 |